Substituent effects on [R]C#N with dimethylborane, computed (electronic energies, gas phase; relative to separate molecules; lowest routes found; from a machine-learned potential, ±2 kJ/mol)

R = acetoxy: CBC.CC(=O)OC#N → CB/N=C(/C)OC(C)=O

| R | barrier (kJ/mol) | reaction energy (kJ/mol) |
|---|---|---|
| acetoxy | 75 | -208 |
| chloromethyl | 101 | -150 |
| H | 104 | -137 |
| 2-thienyl | 109 | -143 |
| isopropenyl | 113 | -127 |